Calculated barriers (electronic energies, gas phase; from a machine-learned potential, ±0.6 kcal/mol)

reactant: C[C@@H]1CO[C@@:1]([F:2])([CH2:3]F)C1
product: CC1CO/[C:1](=[CH:3]/F)C1.[FH:2]
bonds: broken C1–F2, C3–H4; formed F2–H4
barrier: 53.5 kcal/mol

reactant: C[C@@H]1C[O:1][C@@:2](F)([CH2:3][F:4])C1
product: CC1C[O:1][CH2:3][C:2](F)([F:4])C1
bonds: broken O1–C2, C3–F4; formed O1–C3, C2–F4
barrier: 77.7 kcal/mol

reactant: C[C@@H]1C[O:1][C@@:2](F)([CH2:3]F)C1
product: CC(C[OH:1])C/[C:2](F)=[CH:3]\F
bonds: broken O1–C2, C3–H4; formed O1–H4
barrier: 80.7 kcal/mol

reactant: C[C@@H]1C[O:1][C@@:2](F)(CF)[CH2:3]1
product: CC(C[OH:1])/[CH:3]=[C:2](\F)CF
bonds: broken O1–C2, C3–H4; formed O1–H4
barrier: 93.2 kcal/mol